Easiest reactions found, calculated (gas phase, no zero-point energy; reactants and products apart; from a machine-learned potential, ±0.6 kcal/mol)

reaction, barrier, reaction energy (kcal/mol)
COC(=O)/C=C/S(C)=O.OO -> COC(=O)C([CH-][S+](C)O)OO | 27.4 | 7.5
COC(=O)/C=C/[SiH3].S -> CO/C(O)=C/C([SiH3])S | 26.3 | 6.7
COC(=O)/C=C/[SiH3].S -> COC(O)(S)/C=C/[SiH3] | 36.5 | 8.1
COC(=O)/C=C/[SiH3].S -> COC(=O)C(S)C[SiH3] | 46.5 | -18.4
COC(=O)/C=C/[SiH3].S -> COC(=O)CC([SiH3])S | 48.2 | -19.2
COC(=O)/C=C/[SiH3].S -> COC(=O)/C=C/[SiH2]S.[H][H] | 50.0 | -10.3